Computed reactions, easiest found (electronic energies, gas phase; products apart; closed-shell steps only; from a machine-learned potential)

Start: CCC1CNPNN1
- CCC1CN[P-]N[NH2+]1: activation energy 251 ± 2 kJ/mol   ΔE = 196 ± 2 kJ/mol  (hydrogen shift)
- CCC(CN)NN=P: activation energy 256 ± 2 kJ/mol   ΔE = 97 ± 2 kJ/mol
- CCC1[CH-]NPN[NH2+]1: activation energy 308 ± 2 kJ/mol   ΔE = 278 ± 2 kJ/mol  (hydrogen shift)
- C/C=C/CNPNN: activation energy 336 ± 2 kJ/mol   ΔE = 65 ± 2 kJ/mol
- C/C=C\NNPNC: activation energy 367 ± 9 kJ/mol   ΔE = 75 ± 2 kJ/mol
- CCC(=N)CNPN: activation energy 370 ± 2 kJ/mol   ΔE = -78 ± 2 kJ/mol
- CC[C-]1C[NH2+]PNN1: activation energy 380 ± 2 kJ/mol   ΔE = 367 ± 2 kJ/mol  (hydrogen shift)


Start: C=CC(C)(C)SC(C)Cl
- CC(=S)Cl.CC=C(C)C: activation energy 161 ± 3 kJ/mol   ΔE = 68 ± 3 kJ/mol
- C=CSC(C)(C)C=C.Cl: activation energy 187 ± 3 kJ/mol   ΔE = 79 ± 3 kJ/mol  (loss of hydrogen chloride)
- C=CC(C)(C)[S+](Cl)[CH-]C: activation energy 189 ± 3 kJ/mol   ΔE = 123 ± 3 kJ/mol  ([1,2] shift of a group)
- C=C=C(C)C.CC(S)Cl: activation energy 272 ± 9 kJ/mol   ΔE = 143 ± 3 kJ/mol
- C[C@@H]1C(C)(C)S[C@@]1(C)Cl: activation energy 368 ± 3 kJ/mol   ΔE = -39 ± 3 kJ/mol


Start: BN(O)C1(C)CN1C=C
- BN(O)C(=C)C/N=C/C: activation energy 160 ± 3 kJ/mol   ΔE = -67 ± 3 kJ/mol
- BN1O[C@@H](C)N2C[C@@]12C: activation energy 187 ± 3 kJ/mol   ΔE = -71 ± 3 kJ/mol
- C=CN1CC1(C)NBO: activation energy 344 ± 3 kJ/mol   ΔE = -334 ± 3 kJ/mol
- C[C@@H]1BN(O)[C@]2(C)CN12: activation energy 402 ± 3 kJ/mol   ΔE = -84 ± 3 kJ/mol